Calculated reactions, lowest barriers found (electronic energies, gas phase; products apart; closed-shell steps only; ±0.02 eV)

Reactions of CC/C(C=O)=C(\O)F

| product | reaction energy (eV) | barrier (eV) |
|---|---|---|
| CCC(C=O)C(=O)F | -0.61 | 2.56 |
| C.C=C(C=O)C(=O)F | 0.21 | 2.56 |
| C=C.OC=C=C(O)F | 2.48 | 3.46 |